Easiest reactions found, calculated (gas phase, electronic energies; relative to separate molecules; products apart, ions in contact; closed-shell steps only)

**C=NCSN.NC1=C(F)CC1**

| product | barrier (kcal/mol) | reaction energy (kcal/mol) |
|---|---|---|
| CN(CSN)C1(N)CC=C1F | 45.9 ± 0.8 | -15.2 ± 0.8 |
| C=NCSN[C@]1(N)CC[C@H]1F | 46.5 ± 0.8 | -24.6 ± 0.8 |

**CN(C=O)CP.NC(F)(F)n1nccn1**

| product | barrier (kcal/mol) | reaction energy (kcal/mol) |
|---|---|---|
| CN(CP)C(O)NC(F)(F)n1nccn1 | 37.8 ± 1.1 | 6.3 ± 1.1 |
| CNCP.O=CNC(F)(F)n1nccn1 | 47.4 ± 1.1 | 13.1 ± 1.1 |

**CC1BCC(=O)O1**

| product | barrier (kcal/mol) | reaction energy (kcal/mol) |
|---|---|---|
| O=C1C[BH2-]CC=[O+]1 | 27.3 ± 0.5 | 23.1 ± 0.5 |
| C=C1OBC(C)O1 | 41.5 ± 0.5 | -10.2 ± 0.5 |
| CC(O)BC=C=O | 60.0 ± 0.5 | 12.0 ± 0.5 |
| C=CBCC(=O)O | 61.1 ± 0.5 | 1.2 ± 0.5 |
| CC1BC=C(O)O1 | 62.6 ± 0.5 | 1.5 ± 0.5 |

**CC/N=C1/C(Br)=CCC1(C)C**

| product | barrier (kcal/mol) | reaction energy (kcal/mol) |
|---|---|---|
| C=C.CC1(C)CC=C(Br)C1=N | 66.3 ± 0.8 | 16.8 ± 0.8 |

**ON[C@]1(OO)N[C@H]1SCl**

| product | barrier (kcal/mol) | reaction energy (kcal/mol) |
|---|---|---|
| ON/C(=[NH+]\C=S)OO.[Cl-] | 23.8 ± 0.6 | -23.4 ± 0.6 |
| O=C(NO)NC(O)SCl | 28.6 ± 2.2 | -104.5 ± 0.6 |
| Cl.O/N=C(/NC=S)OO | 29.9 ± 0.7 | -21.3 ± 0.6 |
| O=C(NO)/[NH+]=C\SCl.[OH-] | 30.6 ± 2.1 | -11.3 ± 2.1 |
| ONC1=NC1SCl.OO | 61.2 ± 0.6 | 24.9 ± 0.6 |
| ONC1(OO)C=N1.SCl | 69.5 ± 0.7 | 33.5 ± 0.6 |

**C/C=N/OC#CC#CCCC**

| product | barrier (kcal/mol) | reaction energy (kcal/mol) |
|---|---|---|
| CC#N.CCCC#CC=C=O | 7.9 ± 0.8 | -59.6 ± 0.8 |

**CC=C=CNO.N/N=C(/O)CF**

| product | barrier (kcal/mol) | reaction energy (kcal/mol) |
|---|---|---|
| C/C=C(\CNO)N(N)C(=O)CF | 23.6 ± 0.8 | -42.5 ± 0.8 |
| CC#C[C@H](NO)[C@](O)(CF)NN | 35.7 ± 0.8 | -14.8 ± 0.8 |

**CC#CC1=C=CC(C)N=C1F**

| product | barrier (kcal/mol) | reaction energy (kcal/mol) |
|---|---|---|
| C#C/C(C#CC)=C(F)\N=C\C | 23.7 ± 0.8 | -5.8 ± 0.8 |
| CC#CC1=C(F)NC(C)C#C1 | 64.1 ± 0.8 | 21.4 ± 0.8 |